Calculated start, saddle point and product (gas phase, no zero-point energy; ±0.6 kcal/mol)

CN(CC(N)CBr)/N=C/N → CN1C[C@@H](CBr)N[C@H](N)N1

Reactant (Å):
C 1.94 -0.81 0.46
N 1.15 0.39 0.21
C -0.10 0.41 0.98
C -1.02 -0.81 0.89
N -1.63 -0.90 -0.43
C -2.09 -0.77 1.96
Br -3.21 0.83 1.91
N 0.85 0.42 -1.20
C 1.28 1.51 -1.72
N 1.17 1.75 -3.06
H 1.47 -1.72 0.07
H 2.90 -0.70 -0.02
H 2.09 -0.91 1.53
H 0.18 0.55 2.02
H -0.66 1.29 0.67
H -0.43 -1.70 1.15
H -0.93 -0.78 -1.14
H -2.08 -1.80 -0.56
H -1.66 -0.78 2.96
H -2.78 -1.60 1.85
H 1.79 2.26 -1.13
H 1.18 2.72 -3.34
H 0.54 1.16 -3.57

Transition state (Å), 56.5 kcal/mol above it:
C 2.33 -0.89 0.63
N 1.51 0.27 0.29
C 0.27 0.35 1.10
C -0.87 -0.58 0.68
N -1.17 -0.39 -0.73
C -2.05 -0.37 1.62
Br -2.85 1.42 1.48
N 1.20 0.15 -1.10
C 0.50 1.17 -1.58
N 0.04 1.15 -2.83
H 1.80 -1.84 0.49
H 3.22 -0.88 0.00
H 2.63 -0.80 1.67
H 0.57 0.16 2.13
H -0.09 1.37 1.04
H -0.58 -1.62 0.92
H 0.61 -0.70 -1.28
H -2.15 -0.63 -0.85
H -1.78 -0.48 2.67
H -2.86 -1.05 1.37
H 0.51 2.11 -1.04
H -0.64 1.86 -3.05
H -0.21 0.23 -3.17

Product (Å), at -4.8 kcal/mol:
C 2.52 0.66 0.83
N 1.18 0.59 0.31
C 0.27 -0.12 1.21
C -1.05 -0.41 0.46
N -1.20 0.41 -0.73
C -2.26 -0.30 1.35
Br -2.55 1.52 1.98
N 1.19 -0.08 -0.95
C -0.07 0.23 -1.63
N -0.35 -0.89 -2.50
H 2.96 -0.34 0.99
H 3.15 1.21 0.14
H 2.50 1.18 1.79
H 0.72 -1.06 1.56
H 0.10 0.52 2.08
H -1.03 -1.45 0.12
H 1.21 -1.09 -0.81
H -1.22 1.38 -0.44
H -2.17 -0.91 2.25
H -3.16 -0.56 0.81
H 0.06 1.18 -2.15
H 0.36 -0.95 -3.22
H -1.24 -0.74 -2.95

Changing bonds at start, saddle and product (Å; atoms numbered as listed): N5–H17 1.01, 1.89, 2.84; N5–C9 3.99, 2.44, 1.45; N8–H17 2.15, 1.05, 1.02


CNC1SCC=C1Cl → C/[NH+]=C/C(Cl)=C\C[S-] (ring opening)

Reactant (Å):
C 2.29 -0.65 0.90
N 1.18 0.28 0.84
C -0.06 -0.35 0.49
S -0.14 -1.07 -1.22
C -1.46 0.05 -1.79
C -1.88 0.84 -0.60
C -1.20 0.62 0.52
Cl -1.55 1.41 2.01
H 3.20 -0.12 1.18
H 2.47 -1.17 -0.06
H 2.09 -1.40 1.66
H 1.37 1.03 0.19
H -0.23 -1.16 1.20
H -1.10 0.69 -2.60
H -2.28 -0.55 -2.18
H -2.70 1.55 -0.66

Transition state (Å), 39.1 kcal/mol above it:
C 2.20 -0.73 1.55
N 1.12 0.19 1.26
C 0.15 -0.10 0.43
S -0.19 -1.30 -2.20
C -1.54 -0.11 -2.11
C -1.75 0.71 -0.90
C -0.95 0.77 0.19
Cl -1.20 2.04 1.37
H 3.14 -0.18 1.62
H 2.26 -1.46 0.75
H 2.02 -1.24 2.49
H 1.11 1.10 1.70
H 0.16 -1.05 -0.12
H -1.47 0.61 -2.93
H -2.48 -0.65 -2.30
H -2.59 1.39 -0.93

Product (Å), at +38.2 kcal/mol:
C 2.18 -0.73 1.59
N 1.04 0.14 1.37
C 0.25 0.03 0.35
S -0.31 -1.49 -2.22
C -1.56 -0.20 -2.09
C -1.66 0.76 -0.96
C -0.86 0.87 0.13
Cl -1.18 2.11 1.33
H 3.10 -0.15 1.58
H 2.21 -1.47 0.79
H 2.09 -1.23 2.55
H 0.86 0.88 2.04
H 0.40 -0.75 -0.43
H -1.51 0.44 -2.98
H -2.55 -0.66 -2.15
H -2.49 1.46 -1.04

Bond lengths, start to saddle to product (Å; atoms in order): C3–S4 1.86, 2.91, 3.03